Computed reactions and their energies (gas phase, no zero-point energy; relative to separate molecules; products apart, ions in contact; closed-shell steps only; ±0.5 kcal/mol)

# C#C/N=C/N=N.O=C1COO1
* C#C[N-]/C=N\[NH2+]C1OOC1=O, energy change -6.2 kcal/mol  (addition)

---

# COC1CCN1
* C1=NCC1.CO, energy change 18.3 kcal/mol  (loss of methanol)
* C=COC.C=N, energy change 15.9 kcal/mol  (retro-[2+2] cycloaddition)
* C=C.COC=N, energy change 3.5 kcal/mol  (retro-[2+2] cycloaddition)
* CNCCC=O, energy change -18.4 kcal/mol

---

# C#CC/C=C(\N)[O-]
* [CH-]=C1CC=C([O-])[NH2+]1, energy change 24.5 kcal/mol  (ring closure (ring of 5))
* [O-]C1=CC[C-]=C[NH2+]1, energy change 28.8 kcal/mol  (ring closure (ring of 6))
* NCC=C=O.[C-]#C, energy change 38.9 kcal/mol